Calculated relative energies of isomers, kJ/mol (electronic energies, gas phase; best shapes found; machine-learned potential)

C#C[C@]1(N)N[C@@H](C)C/C1=C\C < C#CC(=N)NC(C)C/C=C\C < C#CC(N)(NC=C)C(=C)CC < C#CC(N)(/N=C\C)/C(C)=C/C
0, 1 ± 3, 72 ± 3, 74 ± 3

---

CC1COCCC1=S < CCC(=S)C(C)C=O < C=C(C)C(=S)CCO < C=CC(=S)C(C)CO < C=COCC(C)C=S < C/C=C\OCCC=S < C=CCOCCC=S
0, 9 ± 2, 42 ± 2, 51 ± 2, 93 ± 2, 100 ± 2, 120 ± 2

---

C/C=C/PN < CCC(=N)P < CCC1NP1 < CC/C=[NH+]\[PH-] < CC/C=[NH+]/[PH-]
0, 32 ± 1, 44 ± 1, 89 ± 2, 101 ± 2

---

CC(C)N1CC(=O)SC1C < C[C@H]1CC(=O)S[C@@H](C)N1C < C[C@H]1C[C@@]2(O)CN1[C@H](C)S2 < C[C@H]1CC(=O)CN1[C@H](C)S
0, 5 ± 3, 23 ± 3, 26 ± 3

---

C[Si@]1(S)C[C@H](N(S)Cl)C(=O)O1 < C[Si@](O)(S)C[C@H]1C(=O)SN1Cl < C[Si@]1(S)C=C[C@](O)(SNCl)O1 < C[Si@]1(S)C[C@@H]2N(Cl)S[C@]2(O)O1
0, 26 ± 3, 56 ± 3, 64 ± 3

---

CCC1=CCC(=O)O1 < C/C=C1/CCC(=O)O1 < CC=C=CCC(=O)O < CC=C=CC=C(O)O < C#CC(C)OC(=C)O
0, 3 ± 1, 97 ± 1, 174 ± 1, 253 ± 1